Calculated reactions, lowest barriers found (electronic energies, gas phase; products apart)

Start: CN1C=C1N=O
1. C/N=C/C#[N+][O-]; activation energy 12 ± 2 kJ/mol, reaction energy -286 ± 2 kJ/mol  (ring opening)
2. C=NC=C=NO; activation energy 68 ± 2 kJ/mol, reaction energy -242 ± 2 kJ/mol
3. C#CN(C)N=O; activation energy 113 ± 9 kJ/mol, reaction energy -184 ± 2 kJ/mol
4. CO/N=C1C=N/1; activation energy 180 ± 2 kJ/mol, reaction energy -153 ± 2 kJ/mol  ([1,5] shift of a group)

Start: CSC#COC(O)O
1. CSC=C=O.O=CO; activation energy 62 ± 2 kJ/mol, reaction energy -127 ± 2 kJ/mol  (loss of formic acid)
2. CSC#CO.O=CO; activation energy 130 ± 2 kJ/mol, reaction energy +12 ± 2 kJ/mol  (loss of formic acid)
3. CSC#COC=O.O; activation energy 193 ± 2 kJ/mol, reaction energy +26 ± 2 kJ/mol  (loss of water)

Start: CN1NCOC=C1[SiH3]
1. C/N=C(\[SiH3])C=O.C=N; activation energy 150 ± 2 kJ/mol, reaction energy +27 ± 2 kJ/mol  (retro-[4+2] cycloaddition)
2. C=NN(C)C([SiH3])C=O; activation energy 215 ± 2 kJ/mol, reaction energy +19 ± 2 kJ/mol
3. C=N/C([SiH3])=C\OCN; activation energy 329 ± 2 kJ/mol, reaction energy -32 ± 3 kJ/mol
4. C=C([SiH3])N(C)NC=O; activation energy 367 ± 2 kJ/mol, reaction energy -38 ± 2 kJ/mol